Loss of ethylene, calculated barrier and reaction energy (gas phase, electronic energies; products apart; closed-shell steps only)

(barrier, reaction energy; kcal/mol)
CCO/C(C)=C1\CN1O | C=C.CC(=O)C1CN1O | 47 ± 1 | -2 ± 1
CC/C(CF)=N\N(CC)CC | C=C.CC/N=N/C(CC)CF | 54 ± 1 | 22 ± 1
C=CN(CC)CF | C/C=N/CF.C=C | 58 ± 1 | 19 ± 1
C=CC(C)(CC)CCSC | C/C=C(\C)CCSC.C=C | 60 ± 1 | 24 ± 1
CCC1C=C([Si](C)(C)C)C1 | C=C.C[Si](C)(C)C1C=CC1 | 61 ± 1 | 30 ± 1
CCC(=C=CP)NC | C=C.CNC#CCP | 61 ± 1 | 33 ± 1
CCC1C=C(C)C1 | C=C.CC1C=CC1 | 63 ± 1 | 30 ± 1
CCOC(C)(CN)NCOC | C=C.COCNC(C)(O)CN | 70 ± 1 | 17 ± 1
CCC(C)/C(C)=C(/N)CBr | C/C=C(/C)C(N)CBr.C=C | 70 ± 1 | 32 ± 1
CCC(=O)/C(=C/F)CBr | C=C.O=C=C(CF)CBr | 75 ± 1 | 34 ± 1
CC[Si](C)(CC)CSC | C=C.CC[SiH](C)CSC | 95 ± 1 | 34 ± 1
CCCC(C)(Cl)CN | C=C.CC(C)(Cl)CN | 96 ± 2 | 25 ± 1